Calculated start, saddle point and product (gas phase, no zero-point energy; ±0.6 kcal/mol)

C1C[C@H]2OC[C@H]2NS1 → C=CNSCCC=O

Start (Å)
C 0.94 0.79 -1.62
C -0.48 0.72 -1.07
C -0.44 0.71 0.44
O -1.66 0.21 1.05
C -0.94 -0.86 1.70
C 0.38 -0.46 1.03
N 0.88 -1.40 0.06
S 1.92 -0.66 -1.06
H 1.44 1.69 -1.28
H 0.93 0.79 -2.71
H -0.98 -0.18 -1.42
H -1.06 1.57 -1.43
H -0.18 1.69 0.84
H -0.97 -0.76 2.79
H -1.33 -1.84 1.42
H 1.19 -0.17 1.70
H 0.12 -1.87 -0.42

Saddle point (Å), 65.0 kcal/mol above the start
C 0.97 0.79 -1.46
C -0.49 0.64 -1.09
C -0.78 0.62 0.39
O -2.02 0.24 0.73
C -0.68 -0.79 1.75
C 0.51 -0.63 1.03
N 0.91 -1.53 0.01
S 1.87 -0.78 -1.19
H 1.44 1.57 -0.86
H 1.09 1.04 -2.51
H -0.92 -0.26 -1.54
H -1.07 1.49 -1.46
H -0.37 1.50 0.91
H -0.80 -0.25 2.67
H -1.32 -1.64 1.59
H 1.31 -0.03 1.43
H 0.12 -2.00 -0.40

Product (Å), -3.7 kcal/mol from the start
C 0.79 0.82 -1.37
C -0.71 0.87 -1.62
C -1.49 0.59 -0.36
O -2.35 -0.25 -0.26
C 0.08 -0.82 2.44
C 0.97 -0.91 1.44
N 0.69 -1.45 0.18
S 1.46 -0.85 -1.18
H 1.07 1.42 -0.50
H 1.33 1.22 -2.23
H -1.02 0.17 -2.39
H -0.98 1.88 -1.93
H -1.23 1.22 0.51
H 0.40 -0.46 3.40
H -0.95 -1.12 2.31
H 1.99 -0.59 1.55
H -0.27 -1.76 0.04

Bond lengths, start to saddle to product (Å; atoms in order): C3-C6 1.54, 1.91, 3.40; O4-C5 1.45, 1.98, 3.68


C[C@H]1PSC[C@@]1(C)P → C[C@H]1P2SC[C@]12C.P

Start (Å)
C -0.36 -1.27 -1.51
C -0.64 -0.76 -0.10
P -0.30 -2.10 1.14
S 0.09 -0.74 2.73
C -0.26 0.77 1.77
C 0.07 0.55 0.29
C -0.50 1.73 -0.51
P 1.93 0.62 0.10
H -0.97 -2.16 -1.72
H 0.68 -1.54 -1.64
H -0.61 -0.52 -2.26
H -1.71 -0.56 -0.01
H 1.03 -2.34 0.73
H -1.32 1.01 1.88
H 0.33 1.58 2.20
H -0.07 2.67 -0.18
H -0.29 1.62 -1.58
H -1.58 1.78 -0.38
H 1.96 0.48 -1.30
H 2.25 -0.73 0.34

Saddle point (Å), 65.0 kcal/mol above the start
C -0.69 -1.26 -1.50
C -0.85 -0.82 -0.06
P -0.25 -2.08 1.15
S -0.34 -0.73 2.74
C -0.44 0.85 1.77
C -0.34 0.52 0.31
C -0.36 1.69 -0.63
P 2.20 0.04 0.32
H -1.10 -2.26 -1.64
H 0.36 -1.27 -1.79
H -1.22 -0.59 -2.18
H -1.93 -0.84 0.22
H 1.35 -1.21 0.50
H -1.39 1.31 2.03
H 0.37 1.52 2.07
H 0.42 2.39 -0.35
H -0.20 1.38 -1.66
H -1.31 2.23 -0.57
H 2.15 0.08 -1.09
H 3.29 -0.88 0.32

Product (Å), 25.6 kcal/mol from the start
C -1.94 -1.08 -1.62
C -1.63 -0.71 -0.19
P -0.11 -1.49 0.53
S -0.46 -0.66 2.48
C -0.59 0.87 1.47
C -0.55 0.29 0.07
C 0.03 1.13 -1.03
P 3.17 0.17 1.15
H -2.60 -1.94 -1.65
H -1.03 -1.34 -2.17
H -2.42 -0.25 -2.14
H -2.48 -0.68 0.49
H 3.04 -1.07 1.81
H -1.50 1.43 1.69
H 0.28 1.49 1.67
H 1.00 1.53 -0.73
H 0.17 0.57 -1.95
H -0.63 1.97 -1.24
H 3.39 -0.42 -0.11
H 4.55 0.29 1.43

Changing bonds at start, saddle and product (Å; atoms numbered as listed): P3-H13 1.42, 1.93, 3.43; C6-P8 1.87, 2.59, 3.88; P3-C6 2.81, 2.74, 1.89; P8-H13 3.15, 1.52, 1.41


O=C(O)C1C=CCC1 → C1=CCCC1.O=C=O (loss of carbon dioxide)

Start (Å)
C 0.92 -1.18 -0.56
C -0.42 -1.16 -0.47
C -0.90 -0.03 0.41
C 0.39 0.41 1.13
C 1.56 -0.10 0.27
C -1.49 1.14 -0.38
O -2.34 1.86 0.06
O -0.94 1.37 -1.59
H 1.48 -1.87 -1.17
H -1.09 -1.82 -0.99
H -1.67 -0.33 1.11
H 0.42 -0.08 2.11
H 0.42 1.49 1.31
H 1.97 0.69 -0.37
H 2.38 -0.48 0.87
H -0.33 0.65 -1.79

Saddle point (Å), 45.0 kcal/mol above the start
C 0.76 -0.85 -0.83
C -0.51 -1.17 -0.30
C -0.90 -0.13 0.57
C 0.38 0.45 1.18
C 1.50 -0.01 0.21
C -1.43 1.11 -0.58
O -2.43 1.66 -0.19
O -0.64 1.25 -1.52
H 1.28 -1.51 -1.51
H -1.19 -1.89 -0.73
H -1.78 -0.24 1.20
H 0.53 0.05 2.18
H 0.33 1.54 1.27
H 2.00 0.84 -0.26
H 2.26 -0.60 0.72
H 0.18 0.07 -1.46

Product (Å), -9.9 kcal/mol from the start
C 0.81 -0.87 -0.89
C -0.53 -1.18 -0.30
C -0.74 -0.52 0.84
C 0.43 0.35 1.21
C 1.54 -0.13 0.25
C -1.84 1.92 -0.94
O -2.72 1.97 -0.20
O -0.95 1.90 -1.69
H 1.35 -1.76 -1.21
H -1.25 -1.84 -0.76
H -1.65 -0.56 1.43
H 0.71 0.26 2.26
H 0.19 1.41 1.05
H 2.16 0.68 -0.11
H 2.18 -0.83 0.78
H 0.69 -0.23 -1.77

Changing bonds at start, saddle and product (Å; atoms numbered as listed): C3-C6 1.52, 1.77, 3.22; O8-H16 0.97, 1.44, 2.69; C1-H16 2.53, 1.26, 1.09